Calculated reactions, lowest barriers found (electronic energies, gas phase; relative to separate molecules; products apart, ions in contact; ±3 kJ/mol)

Br.CN(C)/C=C/C(N)=O
1. CN(C)C(Br)CC(N)=O; ΔE -77 kJ/mol, barrier 0 kJ/mol  (addition)
2. C[N+](C)=C/C=C(/N)O.[Br-]; ΔE -66 kJ/mol, barrier 160 kJ/mol

CC(=N)C(C)C(=O)CO
1. C/C=C(\O)CO.CC#N; ΔE 72 kJ/mol, barrier 172 kJ/mol
2. C[C@H]1C(=O)CO[C@]1(C)N; ΔE -33 kJ/mol, barrier 174 kJ/mol
3. C[C@H]1C(=O)CO[C@@]1(C)N; ΔE -31 kJ/mol, barrier 176 kJ/mol
4. C/C(N)=C(\C)C(=O)CO; ΔE -26 kJ/mol, barrier 228 kJ/mol  ([1,3] hydrogen shift)
5. C=C1N[C@](O)(CO)[C@@H]1C; ΔE 89 kJ/mol, barrier 267 kJ/mol
6. CC(=N)C(C)/C(O)=C\O; ΔE 47 kJ/mol, barrier 307 kJ/mol  ([1,3] hydrogen shift)
7. CCC(=O)COC(C)=N; ΔE -6 kJ/mol, barrier 374 kJ/mol
8. C.CC(C#N)C(=O)CO; ΔE 34 kJ/mol, barrier 425 kJ/mol  (loss of methane)
9. C=O.CC(=N)C(C)C=O; ΔE 115 kJ/mol, barrier 459 kJ/mol  (loss of formaldehyde)

C=C1CC(O)(O)C(P)N1
1. C=C(C)NC(P)C(=O)O; ΔE -38 kJ/mol, barrier 161 kJ/mol
2. C=C1CC(=O)C(P)N1.O; ΔE 29 kJ/mol, barrier 193 kJ/mol  (loss of water)
3. C=C1C=C(O)C(P)N1.O; ΔE 57 kJ/mol, barrier 281 kJ/mol  (loss of water)
4. C=C(CC(=O)O)NCP; ΔE -41 kJ/mol, barrier 311 kJ/mol

NC[C@H]1O[C@H]2OCCCN21
1. C1=NCCCO1.NCC=O; ΔE -21 kJ/mol, barrier 98 kJ/mol  (retro-[2+2] cycloaddition)
2. NC/C=N\CCCOC=O; ΔE -59 kJ/mol, barrier 151 kJ/mol
3. NC/C=N/CCCOC=O; ΔE -86 kJ/mol, barrier 210 kJ/mol
4. C=CCO[C@H]1N[C@@H](CN)O1; ΔE 47 kJ/mol, barrier 329 kJ/mol
5. C=CCN1[C@@H](CN)O[C@H]1O; ΔE 15 kJ/mol, barrier 362 kJ/mol